Calculated start, saddle point and product (gas phase, electronic energies; machine-learned potential, ±0.8 kcal/mol)

C[C@H]1[C@H]2[C@H](C#N)CO[C@]21C → CCC1(C)C=C(C#N)CO1

Start (Å)
C -2.06 0.22 -0.96
C -0.81 0.98 -0.61
C 0.01 0.68 0.64
C -0.22 -0.66 1.32
C 0.26 -0.67 2.70
N 0.66 -0.69 3.78
C 0.59 -1.62 0.41
O 0.56 -1.03 -0.88
C 0.56 0.37 -0.73
C 1.72 1.07 -1.36
H -2.90 0.53 -0.34
H -1.92 -0.85 -0.85
H -2.33 0.40 -2.00
H -0.84 2.04 -0.85
H 0.39 1.50 1.23
H -1.27 -0.94 1.32
H 1.62 -1.68 0.78
H 0.17 -2.62 0.35
H 2.66 0.71 -0.94
H 1.65 2.15 -1.19
H 1.73 0.89 -2.43

Saddle point (Å), 73 kcal/mol above the start
C -2.01 0.89 -0.32
C -0.88 0.17 -0.98
C 0.53 0.34 0.97
C 0.20 -1.05 1.06
C -0.05 -1.71 2.32
N -0.27 -2.26 3.31
C 1.15 -1.73 0.05
O 1.36 -0.70 -0.91
C 0.55 0.44 -0.52
C 1.15 1.67 -1.17
H -1.98 1.96 -0.56
H -1.94 0.81 0.77
H -2.97 0.51 -0.66
H -0.97 0.06 -2.06
H 0.42 1.12 1.70
H -0.76 -1.03 0.29
H 2.09 -2.00 0.52
H 0.69 -2.60 -0.41
H 2.19 1.79 -0.86
H 0.59 2.56 -0.89
H 1.12 1.56 -2.25

Product (Å), -12 kcal/mol from the start
C -2.03 1.24 -0.76
C -1.04 0.15 -1.13
C 0.19 0.06 1.06
C 0.69 -1.12 1.41
C 0.71 -1.68 2.72
N 0.74 -2.16 3.77
C 1.22 -1.84 0.20
O 1.12 -0.88 -0.84
C 0.32 0.25 -0.43
C 1.08 1.51 -0.80
H -1.66 2.23 -1.03
H -2.25 1.24 0.31
H -2.97 1.09 -1.29
H -0.84 0.17 -2.21
H -0.26 0.78 1.72
H -1.46 -0.83 -0.90
H 2.26 -2.14 0.32
H 0.62 -2.73 -0.02
H 2.05 1.51 -0.32
H 0.53 2.40 -0.50
H 1.23 1.54 -1.88

Changing bonds at start, saddle and product (Å; atoms numbered as listed): C2–C3 1.52, 2.41, 2.51; C4–H16 1.09, 1.23, 3.17; C2–H16 2.76, 1.75, 1.09


C=C1CCN=C(F)[Si]1(O)NO → C=C1CCN=C(F)[Si](O)(O)N1

Start (Å)
C -1.27 -0.28 -2.09
C -0.94 -0.07 -0.81
C -1.84 -0.46 0.33
C -1.09 -1.01 1.55
N -0.25 -0.03 2.25
C 0.51 0.70 1.56
F 1.28 1.59 2.25
Si 0.67 0.69 -0.31
O 0.88 2.19 -0.92
N 1.94 -0.42 -0.67
O 3.20 0.23 -0.40
H -2.21 -0.76 -2.36
H -0.63 0.03 -2.91
H -2.57 -1.20 0.00
H -2.41 0.42 0.66
H -1.81 -1.38 2.28
H -0.47 -1.86 1.26
H 1.74 2.59 -0.76
H 2.01 -0.83 -1.59
H 3.58 -0.31 0.29

Saddle point (Å), 40 kcal/mol above the start
C -1.06 -0.31 -2.05
C -0.81 -0.03 -0.75
C -1.71 -0.51 0.35
C -0.95 -1.03 1.57
N -0.15 -0.03 2.27
C 0.59 0.72 1.60
F 1.33 1.62 2.31
Si 0.90 0.74 -0.26
O 0.91 2.17 -1.06
N 1.30 -0.82 -0.85
O 2.71 0.52 -0.23
H -1.96 -0.84 -2.35
H -0.42 0.04 -2.84
H -2.39 -1.28 -0.01
H -2.31 0.34 0.68
H -1.67 -1.42 2.29
H -0.30 -1.86 1.28
H 1.75 2.63 -1.05
H 1.53 -0.83 -1.85
H 3.03 0.05 0.54

Product (Å), -79 kcal/mol from the start
C -1.06 -1.51 -2.07
C -0.61 -0.69 -1.11
C -1.46 -0.31 0.07
C -1.02 -0.90 1.42
N 0.00 -0.21 2.20
C 0.84 0.56 1.68
F 1.72 1.14 2.55
Si 1.26 1.07 -0.09
O 0.56 2.49 -0.45
N 0.68 -0.16 -1.11
O 2.86 1.23 -0.26
H -2.06 -1.90 -2.03
H -0.44 -1.78 -2.91
H -2.47 -0.67 -0.12
H -1.52 0.78 0.15
H -1.89 -0.95 2.07
H -0.68 -1.93 1.28
H 0.91 3.28 -0.04
H 1.24 -0.42 -1.90
H 3.43 0.71 0.30

Bond lengths, start to saddle to product (Å; atoms in order): C2–Si8 1.84, 1.93, 2.76; N10–O11 1.44, 2.03, 2.72; C2–N10 2.90, 2.25, 1.40; Si8–O11 2.58, 1.83, 1.62